Calculated reactions, lowest barriers found (gas phase, electronic energies; reactants and products apart; machine-learned potential)

Start: C/C(S)=C(\N)[C@H]1O[C@@H]1C
  CC(=S)/C(N)=C\C(C)O   energy change -39 ± 3 kJ/mol; barrier 111 ± 3 kJ/mol
  CC(=S)/C(N)=C/C(C)O   energy change -67 ± 3 kJ/mol; barrier 155 ± 3 kJ/mol
  CCO/C=C(\N)C(C)=S   energy change -40 ± 3 kJ/mol; barrier 214 ± 3 kJ/mol
  CC(=O)/C=C(/N)C(C)S   energy change -113 ± 3 kJ/mol; barrier 262 ± 9 kJ/mol

---

Start: C=C(C)CS(=O)(=O)Cl
  C=C(C)CCl.O=S=O   energy change 7 ± 2 kJ/mol; barrier 164 ± 2 kJ/mol
  C=C(C)COS(=O)Cl   energy change 35 ± 2 kJ/mol; barrier 190 ± 3 kJ/mol
  C=C(C)C=S(=O)=O.Cl   energy change 143 ± 3 kJ/mol; barrier 240 ± 3 kJ/mol
  C=C(C)C=S(=O)(O)Cl   energy change 173 ± 2 kJ/mol; barrier 282 ± 2 kJ/mol
  CC(C)=CS(=O)(=O)Cl   energy change 3 ± 2 kJ/mol; barrier 304 ± 2 kJ/mol
  CC1=CS(=O)(=O)C1.Cl   energy change 91 ± 2 kJ/mol; barrier 389 ± 2 kJ/mol
  C=C(C)OS(=C)(=O)Cl   energy change 224 ± 2 kJ/mol; barrier 408 ± 2 kJ/mol
  C=C=C.C=S(=O)(O)Cl   energy change 353 ± 3 kJ/mol; barrier 408 ± 3 kJ/mol

---

Start: CC[Si@](C)(CN)[C@H](C)SN
  CC=S.CC[Si](C)(N)CN   energy change -14 ± 3 kJ/mol; barrier 178 ± 3 kJ/mol
  C=C[Si](C)(CC)CN.[NH3+][S-]   energy change 176 ± 3 kJ/mol; barrier 200 ± 3 kJ/mol
  CC[Si](CN)([NH2+][S-])C(C)C   energy change 9 ± 3 kJ/mol; barrier 256 ± 3 kJ/mol
  C=C[Si](C)(CC)CN.NS   energy change 115 ± 3 kJ/mol; barrier 321 ± 3 kJ/mol
  CC/[Si](C)=C(\C)SN.CN   energy change 193 ± 3 kJ/mol; barrier 361 ± 3 kJ/mol

---

Start: C=C(C)N[SiH3].C=C1CNN1O
  C/C(CC1(C)CNN1O)=N\[SiH3]   energy change -107 ± 3 kJ/mol; barrier 135 ± 3 kJ/mol

---

Start: C#CC1=[S+][BH2-]1.O=N[C@H]1O[C@@H]1Cl
  C#CC1(O/N=C2/OC2Cl)[BH2-][SH+]1   energy change -72 ± 3 kJ/mol; barrier 104 ± 3 kJ/mol
  C=C=C1[BH2-][N+](=O)[C@H]2O[C@@]2(Cl)S1   energy change -172 ± 3 kJ/mol; barrier 237 ± 3 kJ/mol

---

Start: CC1(F)CCNOC1=O
  CC1(F)CC[NH+]([O-])C1=O   energy change 96 ± 3 kJ/mol; barrier 123 ± 3 kJ/mol
  CC(F)(CC=N)C(=O)O   energy change -149 ± 3 kJ/mol; barrier 218 ± 3 kJ/mol
  CC1=CCNOC1=O.F   energy change 36 ± 3 kJ/mol; barrier 255 ± 3 kJ/mol
  C[C@]1(F)CCN2O[C@@]21O   energy change 40 ± 3 kJ/mol; barrier 264 ± 3 kJ/mol
  C=C1CCNOC1=O.F   energy change 53 ± 3 kJ/mol; barrier 265 ± 3 kJ/mol
  C[C@]1(F)C[C@@H](N)OC1=O   energy change -187 ± 3 kJ/mol; barrier 278 ± 3 kJ/mol